Calculated reactions (gas phase, electronic energies; relative to separate molecules; ±1.7 kJ/mol)

reactant: COC(=O)/[CH:2]=[CH:1]\O.[O+](=[O:3])[O-:4]
product: COC(=O)[C@H:2]1[C@@H:1](O)[O:3]O[O:4]1
bonds: formed C1-O3, C2-O4
barrier: 20 kJ/mol